Calculated barriers (electronic energies, gas phase; relative to separate molecules; closed-shell steps only; from a machine-learned potential)

**C/C=C(/N[C@H](C)S)[C@H]1CN1**

| product | barrier (eV) | kind |
|---|---|---|
| CC/C(=[NH+]\[C@H](C)[S-])[C@H]1CN1 | 1.00 ± 0.03 | [1,5] hydrogen shift |
| C/C=C(/[NH2+][C@H](C)[S-])[C@H]1CN1 | 1.73 ± 0.03 | [1,3] hydrogen shift |
| C/C=N/C(=C/C)C1CN1.S | 2.04 ± 0.03 | loss of hydrogen sulfide |
| C/C=C(\CC=N)NC(C)S | 2.63 ± 0.09 |  |

**N[C@H]1C[C@@H](F)[C@@H]1/C=C\Cl**

| product | barrier (eV) | kind |
|---|---|---|
| N=CCC(F)/C=C/CCl | 2.12 ± 0.03 |  |
| N=CCC(F)C/C=C\Cl | 3.65 ± 0.03 |  |
| C[C@@H](F)[C@@H](C=N)/C=C\Cl | 3.94 ± 0.03 |  |

**CS(=O)C=N.[CH2-][S+](C)C**

| product | barrier (eV) | kind |
|---|---|---|
| [CH2-][S+](C)CN[CH-][S+](C)O | 3.37 ± 0.03 | addition |